Isomers, calculated energies in eV (electronic energies, gas phase; best shapes found; machine-learned potential)

isomer,energy
O[C@@H]1OB[C@H](Br)P1,0.00
O=CPC(Br)BO,0.14 ± 0.02
OBC(Br)/P=C/O,0.35 ± 0.02
OC1=[O+][BH2-]C(Br)P1,0.77 ± 0.02
BOC(O)/P=C\Br,1.47 ± 0.02

isomer,energy
C=NOC/C(O)=C(/C)C=S,0.00
C=C(O)C(C)(C=S)/C=N/O,0.02 ± 0.03
CC(=O)C(C)(C=S)CN=O,0.15 ± 0.03
C=C(O)C(C)(C=S)CN=O,0.69 ± 0.03

isomer,energy
C[C@H]1C(Cl)=N[C@@H](CO)N[C@@H]1F,0.00
CN1[C@H]2CO[C@H]([C@@H](F)N2)[C@@H]1Cl,0.67 ± 0.03
CN1C(Cl)=C[C@@H](F)N[C@@H]1CO,0.70 ± 0.03
C/N=C(\Cl)CC(F)/N=C/CO,0.79 ± 0.03
C/N=C(\Cl)CC(F)/N=C\CO,1.07 ± 0.03

isomer,energy
CC(C)C1(C=O)CCC(=O)N1,0.00
CC(C)=C(C=O)CCC(N)=O,0.30 ± 0.03
CC(C)[C@@]1(C=O)C[C@H]1C(N)=O,0.61 ± 0.03
CC1(C)OC(=N)CCC1C=O,0.69 ± 0.03
CC(C)=C(C=O)CCC(=N)O,0.81 ± 0.03
CC1(C)OC(N)=CCC1C=O,0.87 ± 0.03

isomer,energy
C=C(N)C(=C)N,0.00
NC1=C(N)CC1,0.47 ± 0.02
CCC(N)=C=N,0.68 ± 0.02
N[C]C/C=C/N,1.69 ± 0.02

isomer,energy
N/C=C(/CCO)C(=S)Cl,0.00
N=C/C(CCO)=C(\S)Cl,0.50 ± 0.03
N/C=C(\[C]SCl)CCO,0.73 ± 0.03

isomer,energy
C=C1CC(C)S/C1=C\[SiH3],0.00
C=C(C#C[SiH3])CC(C)S,1.07 ± 0.03
CC1=C=C([SiH3])SC(C)C1,1.32 ± 0.03

isomer,energy
CC(/N=N/S)=C(/Cl)C=N,0.00
C=C(/N=N/S)/C(Cl)=C\N,0.11 ± 0.03
C=C(NN=S)/C(Cl)=C\N,0.13 ± 0.03
NC1CC(/N=N/S)=C1Cl,0.44 ± 0.03
C=C1N=[N+]([S-])C1(Cl)CN,0.46 ± 0.05

isomer,energy
N=CC1(N)OCC1=O,0.00
NC1=CNOCC1=O,0.61 ± 0.02
NC1=C(O)CON=C1,0.69 ± 0.02
N=CC(=[NH2+])C(=O)C[O-],1.96 ± 0.09
N=C1[C@@H]2NOC[C@]12O,2.49 ± 0.02

isomer,energy
C=C1CC(C)(Cl)/C1=N/O,0.00
C=C(C)/C(N=O)=C(\C)Cl,0.49 ± 0.09
CC1=C(N=O)C(C)(Cl)C1,0.63 ± 0.09
C[C@@]12C[C@@](C)(Cl)C1=NO2,1.38 ± 0.09